Computed activation energies (gas phase, electronic energies; relative to separate molecules; closed-shell steps only)

C/C(N=[NH:2])=N/C(C)=[CH:1]/C → CC1=N[NH:2][CH:1](C)C(C)=N1 (ring closure (ring of 6)): formed C1-N2; Ea = 10.9 ± 0.6 kcal/mol

C/C=C(C)/N=C(\N=[NH:2])[CH3:1] → C/C=C(\C)[N-]C(N=[NH2+:2])=[CH2:1] ([1,4] hydrogen shift): broken C1-H3; formed N2-H3; Ea = 59.9 ± 2.1 kcal/mol

NC[CH2:2]/C(Cl)=C(/F)C(F)=[CH2:1] → NC/[CH:2]=C(Cl)/C(F)=C(/F)[CH3:1] ([1,5] hydrogen shift): broken C2-H3; formed C1-H3; Ea = 41.2 ± 0.7 kcal/mol

NCC/[C:2](Cl)=C(/F)C(F)=[CH2:1] → NCC[C:2]1(Cl)C(F)=C(F)[CH2:1]1 (ring closure (ring of 4)): formed C1-C2; Ea = 41.5 ± 0.7 kcal/mol

N[CH2:3][CH2:2]/C(Cl)=C(/F)C(F)=[CH2:1] → N[CH2:3][CH2:1]/C(F)=C(/F)C(Cl)=[CH2:2] ([1,5] shift of a group): broken C2-C3; formed C1-C3; Ea = 68.8 ± 0.7 kcal/mol

C=C(F)/C(F)=[C:1](/[Cl:2])[CH2:3]CN → C=C(F)C(F)=[C:1]=[CH:3]CN.[ClH:2] (loss of hydrogen chloride): broken C1-Cl2, C3-H4; formed Cl2-H4; Ea = 77.0 ± 0.7 kcal/mol

C=C(F)/[C:1](F)=[C:2](/Cl)[CH2:3]CN → C=C(F)[C@@:1]1(F)[C@H:2](Cl)[C@H:3]1CN (rearrangement): broken C3-H4; formed C1-C3, C2-H4; Ea = 80.0 ± 0.7 kcal/mol

N[CH2:3]C/C(Cl)=C(/F)[C:2](F)=[CH2:1] → N[C@H:3]1CC(Cl)=C(F)[C@@:2]1(F)[CH3:1] (rearrangement): broken C3-H4; formed C1-H4, C2-C3; Ea = 87.8 ± 0.7 kcal/mol

C=[C:1]([OH:2])[O:3]/C(CF)=[CH:4]/C → C=[C:1]=[O:2].C[CH2:4]C(CF)=[O:3] (loss of ketene): broken C1-O3, O2-H5; formed C4-H5; Ea = 33.7 ± 0.6 kcal/mol

C=[C:1]([OH:2])[O:3]/C(=C/C)CF → C/C=C(\CF)[OH:3].C=[C:1]=[O:2] (loss of ketene): broken C1-O3, O2-H4; formed O3-H4; Ea = 45.4 ± 0.6 kcal/mol

C/C=C(\CF)OC(=[CH2:1])[OH:2] → C/C=C(\CF)OC([CH3:1])=[O:2] ([1,3] hydrogen shift): broken O2-H3; formed C1-H3; Ea = 49.7 ± 0.6 kcal/mol

C/C=[C:3](/[O:2]C(O)=[CH2:1])[CH2:4]F → CC=[C:3]=[CH:4]F.OC([CH3:1])=[O:2] (loss of acetic acid): broken O2-C3, C4-H5; formed C1-H5; Ea = 53.1 ± 0.6 kcal/mol

C/C=[C:3](\CF)[O:2]C(O)=[CH2:1] → C/C=[C:3](\CF)[CH2:1]C(O)=[O:2] ([1,3] shift of a group): broken O2-C3; formed C1-C3; Ea = 60.4 ± 0.6 kcal/mol

C/C(Br)=[C:1](/[NH2:2])[F:3] → CC(Br)=[C:1]=[NH:2].[FH:3] (loss of hydrogen fluoride): broken C1-F3, N2-H4; formed F3-H4; Ea = 60.7 ± 0.4 kcal/mol

C/[C:1](Br)=C(\F)[NH2:2] → C[CH:1](Br)C(F)=[NH:2] ([1,3] hydrogen shift): broken N2-H3; formed C1-H3; Ea = 65.8 ± 0.4 kcal/mol

C(N=[C:1]=[O+][BH3-:3])[SiH3:2] → C(/N=[CH:1]/O[BH2:3])[SiH3:2] (rearrangement): broken Si2-H4, B3-H5; formed C1-H4, Si2-H5; Ea = 37.6 ± 0.4 kcal/mol

[SiH3]C[N:1]=C=[O+][BH3-:2] → [SiH3]C[NH:1][C]O[BH2:2] ([1,4] hydrogen shift): broken B2-H3; formed N1-H3; Ea = 44.9 ± 0.4 kcal/mol

[BH3-][O+:3]=[C:2]=N[CH2:1][SiH3:4] → [BH3-][O+:3]([C:2]1=N[CH2:1]1)[SiH3:4] (rearrangement): broken C1-Si4; formed C1-C2, O3-Si4; Ea = 57.1 ± 0.4 kcal/mol

[BH3-][O+]=[C:2]=N[CH2:1][SiH3:3] → [BH3-]/[O+]=[C:2](/N=[CH2:1])[SiH3:3] ([1,3] shift of a group): broken C1-Si3; formed C2-Si3; Ea = 59.1 ± 0.4 kcal/mol

C[CH:1]1CCC[N:2]1[OH:3] → C[C:1]1=[N:2]CCC1.[OH2:3] (loss of water): broken C1-H4, N2-O3; formed O3-H4; Ea = 57.0 ± 0.5 kcal/mol

CC1CC[CH2:1][N:2]1[OH:3] → CC1CC[CH:1]=[N:2]1.[OH2:3] (loss of water): broken C1-H4, N2-O3; formed O3-H4; Ea = 61.8 ± 0.5 kcal/mol

C1C[CH:2]([CH3:1])[N:3]([OH:4])C1 → C1C[CH:2]([OH:4])[N:3]([CH3:1])C1 (rearrangement): broken C1-C2, N3-O4; formed C1-N3, C2-O4; Ea = 83.0 ± 0.5 kcal/mol

CC1C[CH2:1][CH2:2][N:3]1[OH:4] → CC1C[CH2:1][N:3]1[CH2:2][OH:4] (rearrangement): broken C1-C2, N3-O4; formed C1-N3, C2-O4; Ea = 89.0 ± 0.6 kcal/mol

C1=N[C@H]2O[NH:3][C@@H]12.C[N:1](C)C(S)[SH:2] → C1=N[C@H]2O[NH:3][C@@H]12.C[NH+:1](C)C(S)[S-:2] (exchange): broken S2-H4, N3-H5; formed N1-H5, H4-N3; Ea = 12.2 ± 0.8 kcal/mol

C1=N[C@H:3]2O[NH:4][C@@H:5]12.C[N:1](C)C(S)[SH:2] → C1=[CH:5][NH:4]O[CH:3]=N1.C[NH+:1](C)C(S)[S-:2] (exchange): broken S2-H6, C3-C5, N4-H7; formed N1-H7, H6-N4; Ea = 32.0 ± 2.2 kcal/mol

CN(C)C(S)[SH:1].N1=[CH:2][C@@H:3]2NO[C@H]12 → CN(C)C(S)[SH:1].N(C1ON[C:3]1)=[CH2:2] (exchange): broken S1-H4, C2-C3, C3-H5; formed S1-H5, H4-C2; Ea = 56.8 ± 0.9 kcal/mol

C=C1C2=NN(O)[NH:3]NN12.O=[C:1]1CNC[O:2]1 → C=C1C2=NN(O)[N:3]([C:1](=O)CNC[OH:2])NN12 (two become one): broken C1-O2, N3-H4; formed C1-N3, O2-H4; Ea = 55.2 ± 1.1 kcal/mol